Reactions found by calculation (electronic energies, gas phase; relative to the pair in contact; products in contact; machine-learned potential)

reactant: Clc1cc[cH:1]o1.[O-][N+]([O-])=[CH2:2]
product: Clc1cc[c-:1]o1.O=[N+]([O-])[CH3:2]
bonds: broken C1–H3; formed H3–C2
barrier: 27 ± 1 kcal/mol
reaction energy: 24 ± 1 kcal/mol

reactant: Clc1occ[cH:1]1.[O-][N+]([O-])=[CH2:2]
product: Clc1occ[c-:1]1.O=[N+]([O-])[CH3:2]
bonds: broken C1–H3; formed H3–C2
barrier: 29 ± 1 kcal/mol
reaction energy: 26 ± 1 kcal/mol

reactant: Clc1cc[cH:2][o:1]1.[O-][N+]([O-])=[CH2:3]
product: O=[N+]([O-])[CH2:3]/[CH:2]=C/C=C(/Cl)[O-:1]
bonds: broken O1–C2; formed C2–C3
barrier: 38 ± 1 kcal/mol
reaction energy: -34 ± 1 kcal/mol

reactant: C=[N+]([O-])[O-:3].Clc1cc[cH:2][o:1]1
product: C=[N+]([O-])[O:3]/[CH:2]=C/C=C(/Cl)[O-:1]
bonds: broken O1–C2; formed C2–O3
barrier: 38 ± 1 kcal/mol
reaction energy: -5 ± 1 kcal/mol

reactant: C=[N+]([O-])[O-:2].FCCN=[C:1]=S
product: C=[N+]([O-])[O:2]/[C:1]([S-])=N\CCF
bonds: formed C1–O2
barrier: 7 ± 1 kcal/mol
reaction energy: 3 ± 1 kcal/mol

reactant: FCCN=[C:1]=S.[O-][N+]([O-])=[CH2:2]
product: O=[N+]([O-])[CH2:2]/[C:1]([S-])=N\CCF
bonds: formed C1–C2
barrier: 9 ± 1 kcal/mol
reaction energy: -14 ± 1 kcal/mol

reactant: FC[CH2:1][N:2]=C=S.[O-][N+]([O-])=[CH2:3]
product: O=[N+]([O-])[CH2:3][CH2:1]CF.[S-]C#[N:2]
bonds: broken C1–N2; formed C1–C3
barrier: 26 ± 1 kcal/mol
reaction energy: -42 ± 1 kcal/mol

reactant: C=[N+:2]([O-])[O-:3].FCCN=C=[S:1]
product: C=[N:2][O-].FCCN=C=[S:1]=[O:3]
bonds: broken N2–O3; formed S1–O3
barrier: 55 ± 1 kcal/mol
reaction energy: 44 ± 2 kcal/mol

reactant: C=[N+]([O-])[O-:3].FC[CH2:1][N:2]=C=S
product: C=[N+]([O-])[O:3][CH2:1]CF.[S-]C#[N:2]
bonds: broken C1–N2; formed C1–O3
barrier: 58 ± 1 kcal/mol
reaction energy: -9 ± 1 kcal/mol

reactant: S=C=NC[CH2:1][F:2].[O-][N+:4]([O-])=[CH2:3]
product: [O-][N+:4]([O-])([CH2:1]CN=C=S)[CH2:3][F:2]
bonds: broken C1–F2; formed C1–N4, F2–C3
barrier: 60 ± 2 kcal/mol
reaction energy: 9 ± 1 kcal/mol

reactant: CS[CH:1]=[NH2+].[NH3:2]
product: CS[CH:1](N)[NH3+:2]
bonds: formed C1–N2
barrier: 9 ± 1 kcal/mol
reaction energy: 4 ± 1 kcal/mol